Lowest calculated barriers found (gas phase, no zero-point energy; relative to separate molecules; products apart, ions in contact)

reaction, barrier, reaction energy (kJ/mol)
C=[N+](C)[O-].CC(=N)C(C)(C)C >> CN1CNC(C)(C(C)(C)C)O1  73 ± 3  -104 ± 3
C=[N+](C)[O-].CC(=N)C(C)(C)C >> CC(=N)C(C)(C)CCN(C)O  196 ± 3  -86 ± 3
C=[N+](C)[O-].CSCC=N >> CSCC1NCN(C)O1  49 ± 3  -107 ± 3
C=[N+](C)[O-].CSCC=N >> C=NC.CS(=O)CC=N  203 ± 3  -69 ± 3
C=[N+](C)[O-].CSCC=N >> C=[N+](C)OCC=N.C[S-]  306 ± 9  212 ± 3
C=[N+](C)[O-].CSCC=N >> C=N[O-].C[S+](C)CC=N  339 ± 9  157 ± 3
C=[N+](C)[O-].CSCC=N >> C=[N+](C)OC.N=CC[S-]  341 ± 9  254 ± 9
C=[N+](C)[O-].CC(=N)[SiH3] >> CN1CNC(C)([SiH3])O1  19 ± 2  -96 ± 3
C=[N+](C)[O-].CC(=N)[SiH3] >> CC(=N)CN(C)O[SiH3]  114 ± 3  -202 ± 2
C=[N+](C)[O-].CC(=N)[SiH3] >> C=NC.CC(=N)[SiH2]O  133 ± 3  -305 ± 2
C=[N+](C)[O-].CC(=N)[SiH3] >> C=C([SiH3])NCN(C)O  139 ± 2  -65 ± 2
C=[N+](C)[O-].CC(=N)[SiH3] >> CN(O)CCC(=N)[SiH3]  177 ± 3  -81 ± 2
C=[N+](C)[O-].COC(C)=N >> COC1(C)NCN(C)O1  88 ± 3  -68 ± 3
C=[N+](C)[O-].COC(C)=N >> C=[N+]([O-])CC(C)(N)OC  154 ± 3  -35 ± 3
C=[N+](C)[O-].COC(C)=N >> CON(C)COC(C)=N  281 ± 3  -51 ± 3
C=[N+](C)[O-].CC(=N)N(C)C >> C=[N+]([O-])CC(C)(N)N(C)C  136 ± 3  -28 ± 3
C=[N+](C)[O-].CC(=N)N(C)C >> CC(=N)ON(C)CN(C)C  144 ± 3  -71 ± 3
C=[N+](C)[O-].CC(=N)C(F)(F)F >> CN1CNC(C)(C(F)(F)F)O1  50 ± 3  -110 ± 4
C=[N+](C)[O-].CC(=N)C(F)(F)F >> CN1CC(C)(C(F)(F)F)NO1  78 ± 3  7 ± 3
C=[N+](C)[O-].CC(=N)C(F)(F)F >> CN1CNC(C)(F)C(F)(F)O1  237 ± 3  -111 ± 4